Calculated barriers for different R in [R]CC#N with vinyl alcohol (addition) (gas phase, no zero-point energy; relative to separate molecules; lowest routes found; ±0.6 kcal/mol)

R = fluoro: C=CO.N#CCF → O=CC/N=C/CF

barrier, kcal/mol
C=CO.N#CCOC(F)(F)F → O=CC/N=C/COC(F)(F)F: 41.8
C=CO.N#CCF → O=CC/N=C/CF: 41.9
C=CO.N#CCO → O=CC/N=C/CO: 42.7
C=CO.N#CCCl → O=CC/N=C/CCl: 42.9
C=CO.COCC#N → COC/C=N/CC=O: 43.6
C=CO.N#CCCCl → O=CC/N=C/CCCl: 45.3
C=CO.N#CCCC#N → N#CCC/C=N/CC=O: 45.4
C=CO.N#CCCN → NCC/C=N/CC=O: 45.5
C=CO.COC(=O)CC#N → COC(=O)C/C=N/CC=O: 45.6
C=CO.N#CCC1CC1 → O=CC/N=C/CC1CC1: 45.8
C=CCCC#N.C=CO → C=CCC/C=N/CC=O: 46.1
C=CO.CC(C)CC#N → CC(C)C/C=N/CC=O: 46.3
C=CO.CC#N → C/C=N/CC=O: 46.7
C=CO.CCCC#N → CCC/C=N/CC=O: 46.7